Computed reactions, easiest found (gas phase, no zero-point energy; reactants and products apart; closed-shell steps only)

{
 "reactant": "COC(=O)OCC(=O)O.O=[O+][O-]",
 "reactions_kcal_mol": [
  {
   "product": "COC(=O)OC(OOO)C(=O)O",
   "barrier": 27.2,
   "reaction_energy": -43.1,
   "error": 2.1,
   "type": "addition"
  }
 ]
}

* * *

{
 "reactant": "CC(=N)C=C=O.[C-]#[N+]C=C=O",
 "reactions_kcal_mol": [
  {
   "product": "[C-]#[N+]C#COC(=O)CC(C)=N",
   "barrier": 38.7,
   "reaction_energy": 2.7,
   "error": 0.8,
   "type": "addition"
  },
  {
   "product": "CC(=N)CC(=O)C#[N+]C#C[O-]",
   "barrier": 40.2,
   "reaction_energy": -2.2,
   "error": 0.9,
   "type": "addition"
  },
  {
   "product": "[C-]#[N+]C#COC(C=O)C(C)=N",
   "barrier": 67.9,
   "reaction_energy": 23.9,
   "error": 0.8,
   "type": "addition"
  }
 ]
}

* * *

{
 "reactant": "C=C1CNC=CO1",
 "reactions_kcal_mol": [
  {
   "product": "C=C1[CH-][NH+]=CCO1",
   "barrier": 47.6,
   "reaction_energy": 22.2,
   "error": 0.6,
   "type": "hydrogen shift"
  },
  {
   "product": "C=C=C.N=CC=O",
   "barrier": 71.3,
   "reaction_energy": 34.8,
   "error": 0.6,
   "type": "retro-[4+2] cycloaddition"
  },
  {
   "product": "CC1=[O+][CH-]C=NC1",
   "barrier": 76.7,
   "reaction_energy": 24.2,
   "error": 0.5,
   "type": "[1,4] hydrogen shift"
  }
 ]
}

* * *

{
 "reactant": "Cc1nnc[nH]c1=O.O=c1ocns1",
 "reactions_kcal_mol": [
  {
   "product": "Cc1nncnc1OC1(O)OC=NS1",
   "barrier": 21.2,
   "reaction_energy": 9.2,
   "error": 1.0,
   "type": "addition"
  },
  {
   "product": "C=C1C(=O)NC=NN1C1NSC(=O)O1",
   "barrier": 40.1,
   "reaction_energy": -1.3,
   "error": 1.0,
   "type": "addition"
  },
  {
   "product": "C[C@]12N=N[C@H](NC1=O)[C@]1(OC=NS1)O2",
   "barrier": 47.7,
   "reaction_energy": 15.7,
   "error": 1.0,
   "type": "[4+2] cycloaddition"
  }
 ]
}

* * *

{
 "reactant": "C=[N+](C)[O-].COC(=O)OCF",
 "reactions_kcal_mol": [
  {
   "product": "COC1(OCF)OCN(C)O1",
   "barrier": 25.5,
   "reaction_energy": -1.8,
   "error": 0.8,
   "type": "[3+2] cycloaddition"
  },
  {
   "product": "C=O.COC(=O)ON(C)CF",
   "barrier": 35.0,
   "reaction_energy": 4.3,
   "error": 0.8
  },
  {
   "product": "CN(O)CCOC(=O)OCF",
   "barrier": 45.6,
   "reaction_energy": -21.5,
   "error": 0.8,
   "type": "addition"
  },
  {
   "product": "CON(C)COC(=O)OCF",
   "barrier": 62.1,
   "reaction_energy": -14.2,
   "error": 0.8
  },
  {
   "product": "C=NOC(OC)(OC)OCF",
   "barrier": 74.1,
   "reaction_energy": 5.7,
   "error": 0.8
  }
 ]
}

* * *

{
 "reactant": "C/C(S)=C\\P.CC(F)C#N",
 "reactions_kcal_mol": [
  {
   "product": "C[C@H](F)/C=N/[C@](C)(S)C=P",
   "barrier": 34.2,
   "reaction_energy": -0.5,
   "error": 0.7,
   "type": "addition"
  },
  {
   "product": "C=C(S)[C@H](P)C(=N)[C@@H](C)F",
   "barrier": 34.3,
   "reaction_energy": -10.5,
   "error": 0.7,
   "type": "addition"
  },
  {
   "product": "C=C(S)[C@H](P)/N=C/[C@@H](C)F",
   "barrier": 42.0,
   "reaction_energy": -2.1,
   "error": 0.7,
   "type": "addition"
  },
  {
   "product": "CC(F)=C=NC(C)(S)CP",
   "barrier": 45.5,
   "reaction_energy": 11.1,
   "error": 0.7,
   "type": "addition"
  },
  {
   "product": "CC(F)=C=N[C@H](P)[C@@H](C)S",
   "barrier": 48.6,
   "reaction_energy": 14.0,
   "error": 0.7,
   "type": "addition"
  }
 ]
}

* * *

{
 "reactant": "CCC(=O)OC(C)N(C)CC",
 "reactions_kcal_mol": [
  {
   "product": "C=CN(C)CC.CCC(=O)O",
   "barrier": 26.0,
   "reaction_energy": 15.1,
   "error": 0.8
  },
  {
   "product": "CC=C=O.CCN(C)C(C)O",
   "barrier": 78.9,
   "reaction_energy": 41.7,
   "error": 0.8
  },
  {
   "product": "CCC(=O)[C@H](C)N(C)[C@@H](C)O",
   "barrier": 94.5,
   "reaction_energy": 12.5,
   "error": 0.8
  }
 ]
}

* * *

{
 "reactant": "C#[N+][O-].COC(=O)OCN",
 "reactions_kcal_mol": [
  {
   "product": "C=N.COC(=O)O/C=N\\O",
   "barrier": 30.0,
   "reaction_energy": -3.1,
   "error": 0.7
  },
  {
   "product": "CO/C=N\\OC(=O)OCN",
   "barrier": 40.9,
   "reaction_energy": -18.9,
   "error": 0.7
  }
 ]
}

* * *

{
 "reactant": "C#N.COC(=O)OCOC(F)(F)F",
 "reactions_kcal_mol": [
  {
   "product": "COC(=O)O/C=N\\COC(F)(F)F",
   "barrier": 61.4,
   "reaction_energy": -7.6,
   "error": 0.9
  },
  {
   "product": "N=CCOC(=O)OCOC(F)(F)F",
   "barrier": 80.6,
   "reaction_energy": -7.4,
   "error": 0.9,
   "type": "addition"
  },
  {
   "product": "CC#N.O=C(O)OCOC(F)(F)F",
   "barrier": 89.6,
   "reaction_energy": -18.2,
   "error": 0.9
  },
  {
   "product": "[CH]NC(OC(=O)OC)OC(F)(F)F",
   "barrier": 91.0,
   "reaction_energy": 33.2,
   "error": 0.9,
   "type": "addition"
  }
 ]
}

* * *

{
 "reactant": "C=CC(C=C)OC=N",
 "reactions_kcal_mol": [
  {
   "product": "C=C/C=C/CNC=O",
   "barrier": 35.6,
   "reaction_energy": -21.1,
   "error": 0.6,
   "type": "[3,3] sigmatropic shift"
  },
  {
   "product": "C=C/C=C\\C.N=C=O",
   "barrier": 49.1,
   "reaction_energy": -14.3,
   "error": 0.6,
   "type": "loss of isocyanic acid"
  },
  {
   "product": "C=C=CC=C.NC=O",
   "barrier": 55.2,
   "reaction_energy": 9.8,
   "error": 0.6
  },
  {
   "product": "C#C.C/C=C/OC=N",
   "barrier": 69.8,
   "reaction_energy": 36.5,
   "error": 0.6,
   "type": "loss of acetylene"
  }
 ]
}

* * *

{
 "reactant": "C=C(C(=O)C(C)C)[C@H]1C[C@H]1C",
 "reactions_kcal_mol": [
  {
   "product": "C/C=C/C=C(\\C)C(=O)C(C)C",
   "barrier": 65.8,
   "reaction_energy": -13.4,
   "error": 2.1
  }
 ]
}

* * *

{
 "reactant": "COC(=O)OCF.N",
 "reactions_kcal_mol": [
  {
   "product": "COC(N)=O.OCF",
   "barrier": 32.6,
   "reaction_energy": -1.0,
   "error": 0.6
  },
  {
   "product": "COC(N)(O)OCF",
   "barrier": 41.0,
   "reaction_energy": 4.3,
   "error": 0.6,
   "type": "addition"
  },
  {
   "product": "CO.NC(=O)OCF",
   "barrier": 43.7,
   "reaction_energy": 0.1,
   "error": 0.6
  }
 ]
}